Calculated reactions, lowest barriers found (gas phase, electronic energies; reactants and products apart; closed-shell steps only; machine-learned potential)

product, reaction energy, barrier (eV)

From CC1(NO)N=C=CCO1
C=CC#N.CC(=O)NO	-1.98 ± 0.03	0.39 ± 0.03
C#C/N=C(/C)NO.C=O	+0.40 ± 0.03	1.48 ± 0.03


From CC1(OCO)CC[NH+]2[BH2-]C21
CC1(OCO)CBNCC1	-1.59 ± 0.03	2.46 ± 0.03
CC1=CC[NH+]2[BH2-]C12.OCO	+0.71 ± 0.03	2.93 ± 0.03
C=C1CC[NH+]2[BH2-]C12.OCO	+0.72 ± 0.03	2.96 ± 0.03


From C=C(N)C1=C(C)CO1
C=C(C)C(=O)C(=C)N	-1.19 ± 0.02	1.23 ± 0.02
C=C1CO/C1=C(/C)N	-0.09 ± 0.02	1.77 ± 0.03
CC12COC1=C(N)C2	+1.69 ± 0.03	2.72 ± 0.02
CC(=N)C1=C(C)CO1	-0.14 ± 0.02	2.80 ± 0.02
CC1=CO/C1=C(\C)N	+0.14 ± 0.02	3.06 ± 0.02


From CC1=CCCC(C)(C)C1=N
C[C@]12CCC[C@](C)(C1)C2=N	+0.50 ± 0.03	3.14 ± 0.09
C.C=C1CCC=C(C)C1=N	+0.88 ± 0.03	3.68 ± 0.09
C=C(C)CC/C=C(/C)C=N	+1.15 ± 0.03	3.94 ± 0.09
C/C=C/CCC(C)(C)C#N	+0.38 ± 0.03	4.53 ± 0.03


From C/C=C/B1CCCO1
C/C=C/[BH-]1CCC=[O+]1	+1.85 ± 0.02	3.02 ± 0.02
C=CCOB/C=C/C	+1.22 ± 0.02	3.17 ± 0.02
C=CCB(O)/C=C/C	+0.27 ± 0.02	3.61 ± 0.02
C=COB(C)/C=C/C	+0.66 ± 0.02	3.74 ± 0.09


From C/C(O)=[O+]\CB(O)O
CC(=O)[OH+]CB(O)O	+0.63 ± 0.02	1.99 ± 0.02


From O=COC(=O)F.SSC1=NNC1
O=COC(O)(F)N1CC(SS)=N1	-0.70 ± 0.04	1.09 ± 0.04
O=CO[C@@](O)(F)[C@]1(SS)CN=N1	-0.47 ± 0.04	1.56 ± 0.04


From CC(O)/C=N/O.CN1CCC1=S
C[C@@H](O)[C@@H](N=O)S[C@@H]1CCN1C	+0.68 ± 0.04	2.01 ± 0.04


From CCC(=C=O)[SiH](C#N)OC
C=C.CO[SiH](C#N)C#CO	+2.40 ± 0.03	2.98 ± 0.03
CO[SiH](C#N)C1(C=O)CC1	+0.48 ± 0.03	3.02 ± 0.09
C/C=C(/C=O)[SiH](C#N)OC	+0.19 ± 0.03	3.14 ± 0.03
C=O.CCC(=C=O)[SiH2]C#N	+2.22 ± 0.03	3.27 ± 0.03
C#N.CCC(=C=O)/[Si-]=[O+]/C	+2.00 ± 0.03	3.65 ± 0.03
CCCC(=C=O)[SiH](O)C#N	-0.55 ± 0.03	4.15 ± 0.03
CCC(=C=O)[Si](=C=N)OC	+2.40 ± 0.03	4.69 ± 0.09


From COCCCCON
C=CCCON.CO	+0.74 ± 0.02	3.13 ± 0.02
C=O.CCCCON	+0.41 ± 0.02	3.89 ± 0.03


From CS[C@@](O)(CC=O)[C@H](O)F
CS[C@@]1(O)C[C@@H](O)O[C@@H]1F	-0.25 ± 0.03	1.80 ± 0.03
CS.O=CCC(=O)C(O)F	+0.54 ± 0.03	2.04 ± 0.03
CS[C@]1([C@H](O)F)C[C@@H](O)O1	+0.31 ± 0.03	2.22 ± 0.03
CS[C@@](O)(/C=C/O)[C@H](O)F	+0.22 ± 0.03	3.02 ± 0.03
CS[C@](C)(O)[C@@H](F)OC=O	-0.32 ± 0.03	3.52 ± 0.03


From CSO[C]C1=C(C)C1
CC1=C([C-]2O[S+]2C)C1	+0.49 ± 0.02	0.83 ± 0.02
CSC(=O)C1=C(C)C1	-3.47 ± 0.02	1.03 ± 0.03